[1,2] shift of a group, calculated reaction energy and barrier (gas phase, electronic energies; closed-shell steps only; machine-learned potential)

(reaction energy, barrier; kJ/mol)
C[C@H]1OONC[C@@H]1S>>CC1O[NH+]([O-])CC1S  -38 ± 2  79 ± 9
CN(C)CSSCCl>>CN(C)CS(=S)CCl  +67 ± 2  138 ± 2
[SiH3]C/N=C/Br>>C=[N+]([SiH3])[CH-]Br  +92 ± 1  156 ± 2
SCSSCC1CC1>>S=S(CS)CC1CC1  +46 ± 2  225 ± 9
C#CCCSSCC(=O)OC>>C#CCCS(=S)CC(=O)OC  +60 ± 3  237 ± 9
O=[N+]([O-])CSSCO>>O=NOCSSCO  +7 ± 2  268 ± 2